Loss of cyanide, calculated (electronic energies, gas phase; products in contact; closed-shell steps only; machine-learned potential, ±0.6 kcal/mol)

(reaction energy, barrier; kcal/mol)
N#CCC(CN)C(=O)[O-] | NCC1COC1=O.[C-]#N | 35.0 | 48.4
N#CCCCC(=O)[O-] | C=CCC(=O)O.[C-]#N | 17.5 | 51.0
N#CCCCC(=O)[O-] | O=C1CCCO1.[C-]#N | 21.6 | 84.5
CC(CC#N)C(=O)[O-] | CC1COC1=O.[C-]#N | 37.0 | 91.4